[1,5] shift of a group, calculated (gas phase, electronic energies; closed-shell steps only; machine-learned potential)

barrier in kcal/mol
C=C=C=C(F)C(=O)[SiH]1CO1 → O=C=C(F)C#CC[SiH]1CO1: 45.5 ± 0.8
C=C/N=C(/C)CS → C=C(C)/N=C/CS: 60.5 ± 2.1
O=Cn1ncnc1F → O=Cn1cnc(F)n1: 40.6 ± 0.6
CC(=O)[C@@H](C=[N+](C)C)[C@H]1CO1 → C/N=C/[C@H](C(C)=O)[C@H]1C[O+]1C: 71.5 ± 0.8
CC#C/C(CC)=C(/O)CO → C=C(O)C(=C=C(C)O)CC: 78.7 ± 2.1
c1csc(C2CCN2)c1 → C1=CC2NCCC=C1S2: 81.0 ± 0.7
CC1=C(N)N=NCC1(Cl)C=N → CC1=C(Cl)CN(C=N)N=C1N: 45.9 ± 0.8
C=N/C(F)=C(/C)C(=C)Cl → C=C=C(C)/C(F)=N\CCl: 44.0 ± 0.7
CC/C=C(CC)\C(C)=C/O → C=C/C(CC)=C(/C)C(C)O: 79.0 ± 0.4
CC1(C)C=CN=CO1 → CC1=CC=NC(C)O1: 65.7 ± 0.6
C=CC(C)=C=NC1C=C1 → C/C(C#N)=C/CC1C=C1: 50.1 ± 0.6
O=Cn1ncnc1F → O=CC1(F)N=CN=N1: 48.7 ± 0.6